Lowest calculated barriers found (electronic energies, gas phase; products apart)

# CNS[C@@H](C)[Si@@H](C)O
- CC=S.CN[SiH](C)O: Ea = 36.6 ± 0.6 kcal/mol, ΔE = -0.9 ± 0.6 kcal/mol
- C/C=[Si](/C)O.CNS: Ea = 68.1 ± 0.6 kcal/mol, ΔE = 49.5 ± 0.6 kcal/mol
- CC([NH+](C)[S-])[SiH](C)O: Ea = 69.3 ± 0.6 kcal/mol, ΔE = 11.6 ± 0.6 kcal/mol  ([1,2] shift of a group)
- C.CNSC(C)[SiH]=O: Ea = 70.3 ± 0.6 kcal/mol, ΔE = 45.2 ± 0.6 kcal/mol  (loss of methane)
- CC[S+](NC)[SiH](C)[O-]: Ea = 72.2 ± 0.6 kcal/mol, ΔE = 19.2 ± 0.6 kcal/mol
# C1=NC2=CCC2C1
- C=CC1=CCC=N1: Ea = 24.4 ± 0.5 kcal/mol, ΔE = -28.4 ± 0.5 kcal/mol  (ring opening)
- C1=CC2CCN=C12: Ea = 57.9 ± 0.5 kcal/mol, ΔE = 2.0 ± 0.5 kcal/mol  ([1,5] hydrogen shift)
- N#CC1CC=CC1: Ea = 72.3 ± 0.5 kcal/mol, ΔE = -43.0 ± 0.5 kcal/mol
- C1C[C@@]23C[C@@H]2C3=N1: Ea = 82.0 ± 0.6 kcal/mol, ΔE = 38.6 ± 0.5 kcal/mol
# C/N=C1\CC[SiH](N)S1
- CN1C(=S)CC[SiH]1N: Ea = 47.0 ± 0.6 kcal/mol, ΔE = -13.9 ± 0.6 kcal/mol  ([1,3] shift of a group)
# CC1=CC=C(C)C(N)C1
- CC1=C(N)CC(C)C=C1: Ea = 41.9 ± 0.6 kcal/mol, ΔE = -2.3 ± 0.6 kcal/mol  ([1,5] hydrogen shift)
- C=C(C)/C=C\C(C)=C\N: Ea = 45.7 ± 0.6 kcal/mol, ΔE = 21.1 ± 0.6 kcal/mol  (ring opening)
- Cc1ccc(C)cc1.N: Ea = 54.7 ± 0.6 kcal/mol, ΔE = -16.6 ± 0.6 kcal/mol  (loss of ammonia)
- CC1=CCC(C)(N)C=C1: Ea = 60.7 ± 0.6 kcal/mol, ΔE = 0.8 ± 0.6 kcal/mol  ([1,5] shift of a group)
- C[C@@H]1C=C[C@@]2(C)N[C@H]2C1: Ea = 64.5 ± 0.7 kcal/mol, ΔE = 14.3 ± 0.6 kcal/mol
- CC1=C(N)C[C@@]2(C)C[C@@H]12: Ea = 74.0 ± 0.8 kcal/mol, ΔE = 8.7 ± 0.6 kcal/mol
- CC1=C[C@@H]2C[C@@H]2[C@@H](N)C1: Ea = 76.5 ± 2.1 kcal/mol, ΔE = 10.9 ± 0.6 kcal/mol
- C/C=C/C=C(/C)CC=N: Ea = 105.3 ± 0.6 kcal/mol, ΔE = 17.4 ± 0.6 kcal/mol